Calculated reactions, lowest barriers found (gas phase, electronic energies; relative to separate molecules)

Reactant: C=C(Cl)C1=NCC2CC=C12
Product: C=CC1=CCN=C1C(=C)Cl
Reaction energy: -107 ± 3 kJ/mol
Barrier: 99 ± 3 kJ/mol

Reactant: C=C(Cl)C1=NCC2CC=C12
Product: C=C(Cl)C1=C2C=CC2CN1
Reaction energy: +29 ± 3 kJ/mol
Barrier: 265 ± 3 kJ/mol

Reactant: C=C(Cl)C1=NCC2CC=C12
Product: C=C(Cl)[C-]1[NH+]=CC2CC=C12
Reaction energy: +99 ± 3 kJ/mol
Barrier: 288 ± 3 kJ/mol

Reactant: C=C(Cl)C1=NCC2CC=C12
Product: C/C(Cl)=C1/N=CC2CC=C12
Reaction energy: -8 ± 3 kJ/mol
Barrier: 392 ± 3 kJ/mol

Reactant: C=C(Cl)C1=NCC2CC=C12
Product: C=C(Cl)[C@@]12N=C[C@H]3C[C@@H]1[C@H]32
Reaction energy: -21 ± 3 kJ/mol
Barrier: 428 ± 3 kJ/mol

Reactant: C=C=C(C)C=C.C=CSC(N)=S
Product: C=CSC(=N)SC(C)(C=C)C=C
Reaction energy: -71 ± 4 kJ/mol
Barrier: 155 ± 4 kJ/mol

Reactant: C=C=C(C)C=C.C=CSC(N)=S
Product: C=C=C(C)CCNC(=S)SC=C
Reaction energy: -76 ± 4 kJ/mol
Barrier: 279 ± 4 kJ/mol

Reactant: C=C=C1N(N)[C@@H]2N[C@]12F
Product: C=C=C([N-]N)C1(F)C=[NH+]1
Reaction energy: +130 ± 9 kJ/mol
Barrier: 142 ± 9 kJ/mol

Reactant: C=C=C1N(N)[C@@H]2N[C@]12F
Product: C#C[C-]1N([NH3+])[C@@H]2N[C@]12F
Reaction energy: +231 ± 3 kJ/mol
Barrier: 257 ± 3 kJ/mol